Calculated relative energies of isomers, kJ/mol (gas phase, no zero-point energy; best shapes found)

isomer,energy
O=CCCNC=O,0
O=CNC/C=C\O,20 ± 2
OC1CCN=CO1,31 ± 2
O=CCC/N=C/O,55 ± 2
O=CN1CCC1O,65 ± 2
OC1NCC=CO1,72 ± 2

isomer,energy
CC1CCC(C=S)=C1C=S,0
CC1CCC(=C=S)/C1=C/S,34 ± 3
C[C@@H]1CCC(=C=S)[C@@H]1C=S,55 ± 3
C[C@@H]1CCC2=C1[C@@H](S)C2=S,89 ± 3
C/C=C(/C=S)C(=C=S)CC,92 ± 3
C[C@@H]1CCC2=C(S)[C@@]21C=S,190 ± 3

isomer,energy
C/C=C\[SiH2]S,0
C/C=C\S[SiH3],43 ± 1
C/C=C(/[SiH3])S,90 ± 1
CCC(=[SiH2])S,180 ± 1

isomer,energy
CN/C=C(/C)CCC=O,0
C=C1CCCOC1NC,0
C=C(/C=N/C)CCCO,9 ± 3
C=CCCCO/C=N/C,35 ± 3
C=CCC(=C)C(O)NC,58 ± 3

isomer,energy
C[C@@H]1C=C(CF)C(=N)[C@H]1C,0
CCC(C)/C=C(\C#N)CF,24 ± 3
C/C=C(C)/C=C(\C=N)CF,91 ± 3
CC/C(C)=C\C(=C=N)CF,123 ± 3
CC1(/C=C(\C=N)CF)CC1,127 ± 3
CCC1(C)C=C(CF)[C]N1,159 ± 3

isomer,energy
CSC(O)C(=O)CCl,0
CS/C(O)=C(\O)CCl,33 ± 2
CSC(O)/C(O)=C\Cl,55 ± 2

isomer,energy
CC1(CO)NCCS1,0
C/C(=C\O)SCCN,72 ± 2
C/C(=C/O)NCCS,77 ± 2
C=NC(C)(CO)SC,81 ± 2
C/C(CO)=N/CCS,82 ± 2

isomer,energy
C[C@@]1(C#N)O[C@H](O)CP1,0
CPC(C)(C#N)OC=O,6 ± 3
C/C(C#N)=P/CC(O)O,24 ± 3
CC(O)(C#N)PCC=O,45 ± 3

isomer,energy
C[SiH](S)Cl,0
SC[SiH2]Cl,124 ± 1
S[SiH2]CCl,184 ± 1

isomer,energy
CC(=O)[SiH]1CCCN1C,0
C=C(O)[SiH]1CCCN1C,17 ± 3
C/C(O)=[Si]1/CCCN1C,136 ± 3
CNC[C@@H]1C[Si@@H]1C(C)=O,194 ± 3